Loss of ethylene: 12 computed examples (gas phase, electronic energies; closed-shell steps only; machine-learned potential)

(barrier; eV)
- C=C(C)C(N)(CC)OC → C=C.COC(N)=C(C)C: 2.72 ± 0.03
- C=CC1(CC)C=CN1 → C=C.C=CC1=CCN1: 2.75 ± 0.02
- CCOC(C)(COC)C(F)=S → C=C.COCC(C)(O)C(F)=S: 3.01 ± 0.03
- CCC(C)/N=C1\CO1 → C/C=N/C1CO1.C=C: 2.58 ± 0.02
- CCC/C(C)=C/N=C(/C)O → C=C.C=C(C)C/N=C(/C)O: 2.74 ± 0.03
- CCO/C(F)=C(\N)CNC → C=C.CNCC(N)C(=O)F: 1.60 ± 0.03
- CCC1(N)C=NCO1 → C=C.NC1=CNCO1: 2.93 ± 0.03
- C=C=C(CC)C(=O)O → C=C.CC#CC(=O)O: 2.66 ± 0.02
- CCN(/N=C/NO)SC → C=C.CS/N=N/CNO: 2.69 ± 0.03
- C=C=C(CC)C(=O)O → C=C.C=C=C=C(O)O: 3.51 ± 0.01
- C=NC1=CCC1(C)CC → C=C.C=NC1=C(C)CC1: 2.42 ± 0.03
- CCSC(N)=C1CCC1 → C=C.NC(=S)C1CCC1: 1.81 ± 0.03